Computed reactions, easiest found (gas phase, electronic energies; reactants and products apart; machine-learned potential, ±0.7 kcal/mol)

reactant: CC(=O)O.O=C(Cl)CCF
product: CC(=O)OC(O)(Cl)CCF
barrier: 12.6 kcal/mol
reaction energy: -3.4 kcal/mol

reactant: CC(=O)O.O=C(Cl)CCF
product: CC(=O)OC(=O)CCF.Cl
barrier: 37.8 kcal/mol
reaction energy: +2.5 kcal/mol

reactant: CC(=O)O.O=C(Cl)CCF
product: CC(O)(O)O/C(Cl)=C\CF
barrier: 40.5 kcal/mol
reaction energy: +20.4 kcal/mol

reactant: CC(=O)O.O=C(Cl)CCF
product: C=C(O)OC(O)(Cl)CCF
barrier: 42.3 kcal/mol
reaction energy: +25.1 kcal/mol